Computed reactions and barriers (gas phase, electronic energies; reactants and products apart; closed-shell steps only)

FO/C(=C1\CCC1=[NH:1])[SH:2]>>FOC(C1=C([NH2:1])CC1)=[S:2]
broken S2–H3; formed N1–H3
ΔE -72 ± 3 kJ/mol, activation energy 7 ± 3 kJ/mol

N=C1CC/[C:1]1=C(/S)[O:2][F:3]>>N=C1CC[C:1]1(C(S)=[O:2])[F:3]
broken O2–F3; formed C1–F3
ΔE -380 ± 3 kJ/mol, activation energy 28 ± 9 kJ/mol


C/C=C(\C)[NH:4][BH2:3].C[B:1]1[C@@H]2O[C@@:2]21C>>C/C=C(\C)[NH+:4]1[B:1](C)C2O[C:2]2(C)[BH2-:3]1
broken B1–C2; formed B1–N4, C2–B3
ΔE -204 ± 4 kJ/mol, activation energy 7 ± 4 kJ/mol


C[C@:3]12C[C@H](C(=[CH2:1])[C:2]1=O)[CH2:4]2>>C[C:3]1=[CH:4]C(C([CH3:1])=[C:2]=O)C1
broken C2–C3, C4–H5; formed C1–H5
ΔE +79 ± 2 kJ/mol, activation energy 360 ± 9 kJ/mol

C=C1C(=O)[C@:1]2([CH3:2])C[C@H]1[CH2:3]2>>C=C1C(=O)[C:1](=[CH2:2])CC1[CH3:3]
broken C1–C3, C2–H4; formed C3–H4
ΔE -46 ± 2 kJ/mol, activation energy 361 ± 2 kJ/mol


CC(C)(N[NH2:1])[S:2][SiH3:3]>>CC(C)(N[NH:1][SiH3:3])[SH:2]
broken N1–H4, S2–Si3; formed N1–Si3, S2–H4
ΔE +18 ± 2 kJ/mol, activation energy 125 ± 2 kJ/mol

CC(C)(N[NH2:1])S[SiH3:2]>>CC1(C)N[NH:1][SiH2:2]S1.[H:3][H:4]
broken N1–H3, Si2–H4; formed N1–Si2, H3–H4
ΔE -13 ± 2 kJ/mol, activation energy 183 ± 2 kJ/mol

C[C:2](NN)([CH3:1])[S:3][SiH3]>>C[CH:2](NN)[CH2:1][S:3][SiH3]
broken C1–H4, C2–S3; formed C1–S3, C2–H4
ΔE +18 ± 2 kJ/mol, activation energy 278 ± 2 kJ/mol


CC(C)(CN)[CH:1]([OH:2])[CH2:3]CO>>CC(C)(CN)/[CH:1]=[CH:3]/CO.[OH2:2]
broken C1–O2, C3–H4; formed O2–H4
ΔE +57 ± 3 kJ/mol, activation energy 293 ± 3 kJ/mol

CC(C)(CN)C(O)[CH2:1][CH2:2][OH:3]>>CC(C)(CN)C(O)[CH:1]=[CH2:2].[OH2:3]
broken C1–H4, C2–O3; formed O3–H4
ΔE +43 ± 3 kJ/mol, activation energy 307 ± 3 kJ/mol

CC(C)(CN)[CH:1]([OH:2])[CH2:3]CO>>CC(C)(CN)[CH:1]=[O:2].OC[CH3:3]
broken C1–C3, O2–H4; formed C3–H4
ΔE +53 ± 3 kJ/mol, activation energy 385 ± 3 kJ/mol

CC(C)(CN)C(O)[CH2:1][CH2:2][OH:3]>>CC(C)(CN)C(O)[CH3:1].[CH2:2]=[O:3]
broken C1–C2, O3–H4; formed C1–H4
ΔE +84 ± 3 kJ/mol, activation energy 386 ± 3 kJ/mol

C[C:1](C)(C(O)CCO)[CH2:2][NH2:3]>>C[CH:1](C)C(O)CCO.[CH2:2]=[NH:3]
broken C1–C2, N3–H4; formed C1–H4
ΔE +93 ± 3 kJ/mol, activation energy 449 ± 3 kJ/mol


C=CN(C)[C:1]1(C)C=C[O:2]1>>C=CN(C)/[C:1](C)=C/C=[O:2]
broken C1–O2
ΔE -117 ± 3 kJ/mol, activation energy 48 ± 3 kJ/mol

C[N:2](C=[CH2:1])[C:3]1(C)C=[CH:4]O1>>C/[N:2]=C/[CH2:1][CH:4]1C=[C:3](C)O1
broken N2–C3; formed C1–C4
ΔE -38 ± 3 kJ/mol, activation energy 195 ± 3 kJ/mol

C=CN(C)[C:1]1(C)[CH:2]=[CH:3][O:4]1>>C=CN(C)[C:1](C)=[O:4].[CH:2]#[CH:3]
broken C1–C2, C3–O4
ΔE -6 ± 3 kJ/mol, activation energy 222 ± 3 kJ/mol

CN([CH:2]=[CH2:1])[C:3]1([CH3:4])C=C[O:5]1>>CN1[CH:2]([CH3:1])[O:5]C=C[C:3]1=[CH2:4]
broken C3–O5, C4–H6; formed C1–H6, C2–O5
ΔE -134 ± 3 kJ/mol, activation energy 264 ± 3 kJ/mol